Calculated relative energies of isomers, kcal/mol (electronic energies, gas phase; best shapes found)

CC(=O)O/C=C/CNC=O < C=CC(OC=N)OC(C)=O < CC(=O)OC/C=C\OC=N < CC(=O)OC/C=C/OC=N < C=C1OCCC(OC=N)O1 < C=CC(OC=N)OC(=C)O
0.0, 13.3 ± 0.7, 16.4 ± 0.7, 18.5 ± 0.7, 29.2 ± 0.7, 39.0 ± 0.7

CC1(C)NCSP1 < CNC(C)(C)P=S < CN1P(S)C1(C)C < C=NC(C)(C)PS < CC(C)=[N+](C)P[S-] < C=[N+](P[S-])C(C)C
0.0, 11.9 ± 0.5, 14.5 ± 0.5, 16.8 ± 0.5, 17.2 ± 0.5, 23.0 ± 0.5

BOC(C)N < [BH3-]OC(C)=[NH2+] < [BH3-][OH+]C(C)=N
0.0, 14.9 ± 0.4, 39.5 ± 0.4

C[C@@H]1N=CO[C@H]1F < C[C@@H]1N=CO[C@@H]1F < O=CNC/C=C/F < C=CC(F)OC=N
0.0, 0.6 ± 0.5, 9.0 ± 0.5, 19.5 ± 0.5

CC1C=C(O)C(=O)C1 < CC1CC(=O)C(=O)C1 < O=C1C[C@H]2C[C@]1(O)C2 < C=CCC(=O)C(=C)O < CC(C=C=O)CC=O < C[C@@]12CC(=O)[C@]1(O)C2
0.0, 4.6 ± 0.3, 17.5 ± 0.3, 22.7 ± 0.3, 24.5 ± 0.3, 34.8 ± 0.3

O=C1O[C@@](F)(S)[C@@H]2C[C@H]12 < O=C(F)SC(=O)C1CC1 < O=C(OC(F)=S)C1CC1 < OC(OC(F)=S)=C1CC1 < O[C@]1(OC(F)=S)[C@@H]2C[C@@H]21
0.0, 1.7 ± 0.6, 13.6 ± 0.6, 45.0 ± 0.6, 53.2 ± 0.6